Calculated reaction energies (gas phase, no zero-point energy; reactants and products apart; closed-shell steps only; from a machine-learned potential)

reactant: O=C1C(CF)=C[NH:2]CC1[N:1]=O
product: O=[NH+:1]C1C[N:2]=CC(CF)=C1[O-]
bonds: broken N2–H3; formed N1–H3
reaction energy: 118 ± 9 kJ/mol

reactant: O=C1C(CF)=CNC[CH:2]1N=[O:1]
product: O=C1C(CF)=CNC/[C:2]1=N/[OH:1]
bonds: broken C2–H3; formed O1–H3
reaction energy: -79 ± 3 kJ/mol

reactant: O=N[CH:1]1CNC=[C:2](CF)C1=O
product: O=N[C:1]1=C([O-])[CH:2](CF)C=[NH+]C1
bonds: broken C1–H3; formed C2–H3
reaction energy: 99 ± 3 kJ/mol


reactant: O=S(CBr)(=[O:1])[NH2:2]
product: O=S(CBr)([OH:1])=[NH:2]
bonds: broken N2–H3; formed O1–H3
reaction energy: 109 ± 2 kJ/mol

reactant: NS(=O)([CH2:1]Br)=[O:2]
product: NS(=O)(=[CH:1]Br)[OH:2]
bonds: broken C1–H3; formed O2–H3
reaction energy: 204 ± 2 kJ/mol

reactant: N[S:2](=O)([CH2:1][Br:4])=[O:3]
product: N[S:2]1(=O)([Br:4])[CH2:1][O:3]1
bonds: broken C1–Br4; formed C1–O3, S2–Br4
reaction energy: 248 ± 2 kJ/mol

reactant: O=[S:2](=O)([CH2:1]Br)[NH2:3]
product: Br[CH3:1].O=[S:2](=O)=[NH:3]
bonds: broken C1–S2, N3–H4; formed C1–H4
reaction energy: 138 ± 2 kJ/mol


reactant: C1O[C@H]2[C@@H](S1)[NH:3]2.CC[CH:1](O)[N:2]=O
product: CC[CH2:1]O.O=[N:2][N:3]1[C@@H]2SCO[C@@H]21
bonds: broken C1–N2, N3–H4; formed C1–H4, N2–N3
reaction energy: 46 ± 4 kJ/mol


reactant: C[C@H](N)[C@@:1](CBr)([NH2:2])[F:3]
product: CC(N)[C:1](CBr)=[NH:2].[FH:3]
bonds: broken C1–F3, N2–H4; formed F3–H4
reaction energy: 63 ± 2 kJ/mol


reactant: C/[CH:4]=N/C#[CH:3].NS[C:1](N)=[C:2]=O
product: C[C@@H:4]1N=C=[CH:3][C@@:1](N)(SN)[C:2]1=O
bonds: formed C1–C3, C2–C4
reaction energy: -132 ± 3 kJ/mol


reactant: N[C@@H]1C[C@@H:1]([OH:2])[SiH2:3]1
product: N[C@@H]1C[CH2:1][Si@H:3]1[OH:2]
bonds: broken C1–O2, Si3–H4; formed C1–H4, O2–Si3
reaction energy: -187 ± 2 kJ/mol

reactant: C1[C@@H]([NH2:1])[SiH2:4][C@@H:2]1[OH:3]
product: C(C1[NH2+:1][SiH-:4]1)[CH:2]=[O:3].[H:5][H:6]
bonds: broken C2–Si4, O3–H5, Si4–H6; formed N1–Si4, H5–H6
reaction energy: 134 ± 2 kJ/mol


reactant: C[C@@:1]12CCC[C@@H:2]1[CH2:3]2
product: C[CH:1]1CCC[C:2]1=[CH2:3]
bonds: broken C1–C3, C2–H4; formed C1–H4
reaction energy: -18 ± 1 kJ/mol

reactant: C[C@@]12CC[CH2:1][C@@H:2]1[CH2:3]2
product: CC1([CH3:3])CC[CH:1]=[CH:2]1
bonds: broken C1–H4, C2–C3; formed C3–H4
reaction energy: -25 ± 1 kJ/mol

reactant: C1C[C@:2]2([CH3:1])[C@H:3](C1)[CH2:4]2
product: C(C[CH:2]=[CH2:1])C[CH:3]=[CH2:4]
bonds: broken C1–H5, C2–C3, C2–C4; formed C2–H5
reaction energy: 65 ± 1 kJ/mol

reactant: C[C@@:1]12CCC[C@@H:2]1[CH2:3]2
product: C[C:1]1=[CH:3][CH2:2]CCC1
bonds: broken C1–C2, C3–H4; formed C2–H4
reaction energy: -44 ± 1 kJ/mol


reactant: C/C=C/[CH:1]1N[NH:2]1
product: C/C=C/[CH-:1][NH+]=[NH:2]
bonds: broken C1–N2
reaction energy: 5 ± 2 kJ/mol

reactant: C/C=[CH:1]/C1N[NH:2]1
product: C/C=[C-:1]/C1N[NH2+:2]1
bonds: broken C1–H3; formed N2–H3
reaction energy: 281 ± 2 kJ/mol